Isomers, calculated energies in kJ/mol (gas phase, electronic energies; best shapes found)

CCC(/N=C/N)[SiH2]C  0
CCC(NC=N)[SiH2]C  1 ± 2
CC[C@H]1N(CN)[Si@H]1C  56 ± 2
CCC(NC=[NH2+])[SiH-]C  185 ± 2

---

CCC1=NC=C(C)SC1  0
C/C=C1/CSC(C)C=N1  31 ± 3
C=C(CC)/N=C\C(C)=S  109 ± 3
C[C@H]1C2=NC[C@@H](C)S[C@H]21  145 ± 3
C[C@H]1C2=N[C@@H]1[C@H](C)SC2  196 ± 3

---

CCC(=S)C1=CCN(C)C1S  0
CCC1=CC(CN(C)C=S)S1  3 ± 3
CCC1=C2[C@H](CN(C)[C@@H]2S)S1  51 ± 3

---

C=CC1=C(Cl)C=C(Br)C1  0
C=C=C1CCC(Br)=C1Cl  70 ± 3
C#CC1=C(Cl)C(C)(Br)C1  152 ± 3
C=C=C1C[C@]2(Br)C[C@]12Cl  217 ± 3

---

OC1CCCP1  0
CCC/C=[PH+]\[O-]  21 ± 2
OPC1CCC1  23 ± 2

---

C=C1CN1C  0
CC1=CN1C  111 ± 1
[CH2-][N+]1=C(C)C1  128 ± 1
[CH2-][N+]1=CC1C  129 ± 1

---

C=C1SC(F)(SCN)/C1=C\C  0
CC1CC(=S)/C1=C(/F)SCN  11 ± 3
C[C@H]1CC2=C1[C@](F)(SCN)S2  160 ± 3

---

CC/C(C)=C/C(C)OC  0
C=C[C@@H](C)C[C@@H](C)OC  12 ± 2
CO[C@H](C)C1[C@H](C)[C@H]1C  29 ± 2

---

C/C=C(\C)C=P  0
C/C=C(/C)C=P  0
CC1=C(P)C1C  127 ± 2

---

NC1C=NNCOC1  0
C=C(N)/C=N\NCO  5 ± 2
C=N/N=C\C(N)CO  25 ± 2
COC/C(N)=C\N=N  59 ± 2
C1NN[C@H]2N[C@H]2CO1  101 ± 3